Computed reactions, easiest found (gas phase, electronic energies; products apart; closed-shell steps only)

reaction, barrier, reaction energy (kJ/mol)
CC1(C)C[C@@H]2O[C@@H]2[C@@H]1N>>CC1(C)CC(=O)CC1N  264 ± 9  -122 ± 3
CC1(C)C[C@@H]2O[C@@H]2[C@@H]1N>>CC(C)C[C@@H]1O[C@@H]1C=N  399 ± 3  43 ± 3
CP1C=C(N)NCC1>>CP1C=C([NH3+])[N-]CC1  215 ± 2  170 ± 2
CP1C=C(N)NCC1>>C/P=C/C(=N)N.C=C  219 ± 2  158 ± 2
CP1C=C(N)NCC1>>CP1C=C([NH-])[NH2+]CC1  223 ± 2  160 ± 2
CP1C=C(N)NCC1>>C/P=C\C(=N)N.C=C  224 ± 2  168 ± 2
CP1C=C(N)NCC1>>CP1CCNC(=N)C1  242 ± 2  -17 ± 2
CP1C=C(N)NCC1>>C=CP(C)CC(=N)N  305 ± 2  40 ± 2
CP1C=C(N)NCC1>>C=N/C(N)=C\P(C)C  420 ± 2  83 ± 2